Easiest reactions found, calculated (gas phase, electronic energies; products apart; closed-shell steps only; machine-learned potential)

# CC[C@H]1CNC[C@@H]1C
1. CCC1C[NH2+]C[C-]1C; barrier 75.5 ± 0.6 kcal/mol; ΔE = 69.2 ± 0.6 kcal/mol  (hydrogen shift)
2. C=CC(CC)C[NH2+][CH2-]; barrier 88.6 ± 0.6 kcal/mol; ΔE = 79.8 ± 0.6 kcal/mol
3. CC.CC1C=CNC1; barrier 94.3 ± 2.1 kcal/mol; ΔE = 18.2 ± 0.6 kcal/mol  (loss of ethane)
4. C=NCC(C)CCC; barrier 105.6 ± 0.6 kcal/mol; ΔE = 12.1 ± 0.6 kcal/mol
# NC1CNC(=O)ON1[SiH3]
1. NC1CNC(=O)O[SiH2]N1; barrier 44.9 ± 0.7 kcal/mol; ΔE = -80.8 ± 0.6 kcal/mol
2. NC1CN=C(O)ON1[SiH3]; barrier 48.5 ± 0.7 kcal/mol; ΔE = 13.2 ± 0.7 kcal/mol  ([1,3] hydrogen shift)
3. N=CCNC(=O)ON[SiH3]; barrier 58.1 ± 0.6 kcal/mol; ΔE = 9.1 ± 0.6 kcal/mol
4. NC(CNC(=O)O)N=[SiH2]; barrier 61.3 ± 0.7 kcal/mol; ΔE = -18.5 ± 0.6 kcal/mol
5. N/C=C/NC(=O)ON[SiH3]; barrier 72.0 ± 0.6 kcal/mol; ΔE = 10.0 ± 0.7 kcal/mol
6. O[C@]12NC[C@H](N1)N([SiH3])O2; barrier 78.2 ± 0.6 kcal/mol; ΔE = 20.4 ± 0.6 kcal/mol
# CC(O)(N=C=N)OO
1. CC(=O)OO.N#CN; barrier 30.8 ± 0.6 kcal/mol; ΔE = -4.6 ± 0.6 kcal/mol
2. C/C(O)=N\C(=N)OO; barrier 40.8 ± 0.6 kcal/mol; ΔE = -11.6 ± 0.6 kcal/mol  ([1,3] shift of a group)
3. CC(=O)OO.N=C=N; barrier 42.4 ± 0.6 kcal/mol; ΔE = -1.1 ± 0.6 kcal/mol
4. C/C(=N\C#N)OO.O; barrier 44.4 ± 0.6 kcal/mol; ΔE = 4.2 ± 0.6 kcal/mol  (loss of water)
5. CC(=O)N=C=N.OO; barrier 45.6 ± 0.6 kcal/mol; ΔE = 10.7 ± 0.6 kcal/mol
6. C/C(O)=N\C#N.OO; barrier 47.1 ± 0.6 kcal/mol; ΔE = 6.7 ± 0.6 kcal/mol
# C=C(CSCC)C(C)[SiH3]
1. C=C(C)C(C)[SiH3].CC=S; barrier 40.8 ± 0.6 kcal/mol; ΔE = 19.7 ± 0.6 kcal/mol
2. CCSC[C@]1(C)[SiH2][C@@H]1C; barrier 52.5 ± 0.6 kcal/mol; ΔE = 10.4 ± 0.7 kcal/mol
3. C[C@H]([SiH3])[C@]1(C)CS[C@H]1C; barrier 92.2 ± 0.6 kcal/mol; ΔE = -4.8 ± 0.6 kcal/mol
# C#C/N=C1/COC1(Br)OC
1. COC1=C(N=C=CBr)CO1; barrier 31.3 ± 0.7 kcal/mol; ΔE = -3.5 ± 0.7 kcal/mol  ([1,5] shift of a group)
2. C#CN=C=C(Br)OC.C=O; barrier 66.8 ± 2.1 kcal/mol; ΔE = 38.2 ± 0.7 kcal/mol  (retro-[2+2] cycloaddition)
3. C#C/N=C(/COC)C(=O)Br; barrier 68.9 ± 0.7 kcal/mol; ΔE = -16.1 ± 0.7 kcal/mol
4. Br[C@]12OCC=C=N[C@H]1CO2; barrier 96.8 ± 0.7 kcal/mol; ΔE = -14.8 ± 0.7 kcal/mol
# CCC(C=O)/N=C(\F)SC
1. CCC1=NC(F)(SC)OC1; barrier 52.7 ± 0.7 kcal/mol; ΔE = -8.4 ± 0.7 kcal/mol
2. C=C.CSC(F)/N=C/C=O; barrier 62.3 ± 0.7 kcal/mol; ΔE = 34.9 ± 0.7 kcal/mol  (loss of ethylene)
3. CCC(C=O)N(C)C(F)=S; barrier 67.4 ± 0.7 kcal/mol; ΔE = -3.0 ± 0.7 kcal/mol  ([1,3] shift of a group)
4. CCC(=C\O)/N=C(\F)SC; barrier 71.4 ± 0.7 kcal/mol; ΔE = 7.7 ± 0.7 kcal/mol  ([1,3] hydrogen shift)
5. CCC1=COC(F)(SC)N1; barrier 73.5 ± 0.7 kcal/mol; ΔE = -1.7 ± 0.7 kcal/mol
6. CCC(C=O)N=C=S.CF; barrier 83.2 ± 0.7 kcal/mol; ΔE = 11.3 ± 0.7 kcal/mol  (loss of fluoromethane)
# C=C[C@H](C)[C@@](C)(C#N)OCC
1. C=C.C=C[C@H](C)[C@](C)(O)C#N; barrier 68.1 ± 0.8 kcal/mol; ΔE = 19.1 ± 0.8 kcal/mol  (loss of ethylene)
2. C=C/C(C)=C(\C)C#N.CCO; barrier 73.0 ± 0.8 kcal/mol; ΔE = 8.9 ± 0.8 kcal/mol  (loss of ethanol)
3. C=C[C@H](C)[C@@]1(C)[C]N[C@@H](C)O1; barrier 79.9 ± 0.8 kcal/mol; ΔE = 27.7 ± 0.8 kcal/mol
# C=C1C[C@](C)(Cl)[C@@]1(O)OC
1. C=C1CC(C)(Cl)C1=O.CO; barrier 44.8 ± 0.7 kcal/mol; ΔE = 11.2 ± 0.7 kcal/mol  (loss of methanol)
2. C=O.CC1=C(O)C(C)(Cl)C1; barrier 51.9 ± 0.7 kcal/mol; ΔE = 12.6 ± 0.7 kcal/mol  (loss of formaldehyde)